Loss of methanethiol, calculated barrier and reaction energy (gas phase, no zero-point energy; products apart; closed-shell steps only)

barrier, reaction energy in kJ/mol
C=C1N(N)COC1(O)SC | C=C1C(=O)OCN1N.CS | 164 ± 3 | -7 ± 3
CSC(BN)C#CO | CS.NBC=C=C=O | 172 ± 2 | 28 ± 2
C/C=C/C/C(=C\O)SC | C/C=C/C=C=CO.CS | 328 ± 3 | 150 ± 3
CPSC | C=P.CS | 289 ± 1 | 164 ± 1
CCN/N=C(/N)SC | CCNN=C=N.CS | 258 ± 2 | 123 ± 2
C#CC(O)(Cl)SC | C#CC(=O)Cl.CS | 185 ± 2 | 26 ± 2